Addition, calculated (gas phase, electronic energies; relative to separate molecules; ±0.6 kcal/mol)

(reaction energy; kcal/mol)
BO.C=C(C)C=C=O | C=C(C)C(BO)C=O | -30.0
CN(C)/C=C/CC(=O)O.CO | COC(CCC(=O)O)N(C)C | -17.3
CN(C)/C=C/N.S | CN(C)C(S)CN | -18.2
Br.C=C(C)/C=C/N(C)C | CC(/C=C/N(C)C)CBr | -15.2
CC(C)(C)C=C=O.NN | CC(C)(C)CC(=O)NN | -44.0
C1=CCC=C1.N#CCC=C=O | O=C=CC=C=NC1C=CCC1 | +7.8